Calculated reactions, lowest barriers found (gas phase, no zero-point energy; relative to the pair in contact; products in contact; ±0.6 kcal/mol)

reaction, reaction energy, barrier (kcal/mol)
CC(=O)OCN=C=S.[NH4+]>>CC1=[O+]C(=S)NCO1.N  +14.3  15.3
CC(=O)OCN=C=S.[NH4+]>>CC(=O)OC[NH3+].N=C=S  -2.1  45.2
CC(=O)OCN=C=S.[NH4+]>>CC(=O)OC/N=C/S[NH3+]  +19.9  70.6
CN=C=S.[O-]O>>C=N[C-]=S.OO  +0.8  2.4
CN=C=S.[O-]O>>COO.N#C[S-]  -35.8  10.7